Computed activation energies (electronic energies, gas phase; ±2 kJ/mol)

reactant: CO/C=C(\O)SCN
product: C=N.COCC(O)=S
barrier: 146 kJ/mol

reactant: CO/C=C(\O)SCN
product: COC=C=O.NCS
barrier: 233 kJ/mol